Calculated reactions and barriers (electronic energies, gas phase; relative to separate molecules; products apart, ions in contact; closed-shell steps only)

C[NH:1][S:2][C:3](C)(C)[CH3:4] → C[C:3](C)=[CH2:4].C[NH2+:1][S-:2] (fragmentation): broken S2–C3, C4–H5; formed N1–H5; ΔE = +152 ± 2 kJ/mol; barrier 188 ± 2 kJ/mol

CN[S:1][C:2](C)(C)[CH3:3] → CN[SH:1].C[C:2](C)=[CH2:3] (fragmentation): broken S1–C2, C3–H4; formed S1–H4; ΔE = +107 ± 2 kJ/mol; barrier 243 ± 2 kJ/mol

C[NH:1][S:2][C:3](C)(C)C → C[NH+:1]([S-:2])[C:3](C)(C)C ([1,2] shift of a group): broken S2–C3; formed N1–C3; ΔE = +57 ± 2 kJ/mol; barrier 310 ± 3 kJ/mol

CC(C)(C)[S:3][NH:2][CH3:1] → CC(C)(C)[SH:3].[CH2:1]=[NH:2] (fragmentation): broken C1–H4, N2–S3; formed S3–H4; ΔE = +52 ± 2 kJ/mol; barrier 355 ± 2 kJ/mol

C[NH:1][S:2][C:3](C)(C)[CH3:4] → C[NH:1][C:3](C)(C)[S:2][CH3:4] (rearrangement): broken N1–S2, C3–C4; formed N1–C3, S2–C4; ΔE = -15 ± 2 kJ/mol; barrier 379 ± 2 kJ/mol

---

OC/C(=C/Br)[CH:1]([OH:2])[Cl:3] → OC/C(=C/Br)[CH:1]=[O:2].[ClH:3] (loss of hydrogen chloride): broken C1–Cl3, O2–H4; formed Cl3–H4; ΔE = +42 ± 2 kJ/mol; barrier 143 ± 2 kJ/mol

OC/C(=[CH:1]/Br)[CH:2](O)[Cl:3] → OC/C([CH:1](Br)[Cl:3])=[CH:2]/O ([1,3] shift of a group): broken C2–Cl3; formed C1–Cl3; ΔE = +15 ± 2 kJ/mol; barrier 190 ± 2 kJ/mol

OC(Cl)/[C:2](C[OH:1])=[CH:3]\Br → O[C@@H](Cl)[C@@:2]1([CH2:3]Br)C[O:1]1 (rearrangement): broken O1–H4; formed O1–C2, C3–H4; ΔE = +38 ± 2 kJ/mol; barrier 326 ± 2 kJ/mol

OC/[C:1](C(Cl)[OH:3])=[CH:2]/Br → OC[C@@:1]1([CH2:2]Br)[C@H](Cl)[O:3]1 (rearrangement): broken O3–H4; formed C1–O3, C2–H4; ΔE = +43 ± 2 kJ/mol; barrier 332 ± 2 kJ/mol

OC/[C:1](=C/Br)[CH:2](Cl)[OH:3] → Cl[CH:2]=[O:3].OC/[CH:1]=C/Br (fragmentation): broken C1–C2, O3–H4; formed C1–H4; ΔE = +60 ± 2 kJ/mol; barrier 378 ± 2 kJ/mol

OC(Cl)/[C:3](=C\Br)[CH2:2][OH:1] → OC(Cl)/[CH:3]=C\Br.[O:1]=[CH2:2] (loss of formaldehyde): broken O1–H4, C2–C3; formed C3–H4; ΔE = +95 ± 2 kJ/mol; barrier 390 ± 2 kJ/mol

---

C[C@@]1([C:1](C)=[S:2])C[C@@H](O)[CH2:4][CH2:3]1 → C[C@@]1([C@@H:1](C)[SH:2])C[C@@H](O)[CH:4]=[CH:3]1 (rearrangement): broken C3–H5, C4–H6; formed C1–H5, S2–H6; ΔE = +15 ± 3 kJ/mol; barrier 248 ± 3 kJ/mol

CC(=S)[C@@]1(C)C[CH2:1][C@H:2]([OH:3])C1 → CC(=S)C1(C)C[CH:1]=[CH:2]C1.[OH2:3] (loss of water): broken C1–H4, C2–O3; formed O3–H4; ΔE = +49 ± 3 kJ/mol; barrier 289 ± 3 kJ/mol

CC(=S)[C@@]1(C)CC[C@H:1]([OH:2])[CH2:3]1 → CC(=S)C(C)(CC[CH:1]=[O:2])[CH3:3] (rearrangement): broken C1–C3, O2–H4; formed C3–H4; ΔE = +27 ± 3 kJ/mol; barrier 353 ± 3 kJ/mol

CC(=S)[C@]1(C)C[CH2:1][C@@H:2]([OH:3])C1 → CC(=S)C(C)(C[CH3:1])C[CH:2]=[O:3] (rearrangement): broken C1–C2, O3–H4; formed C1–H4; ΔE = +30 ± 3 kJ/mol; barrier 354 ± 3 kJ/mol

---

FC[CH:1]1C[C:2]12C=C[CH+]C=[CH:3]2 → FC[C@@H:1]1C[C:2]2=C[CH+]C=C[C@@H:3]12 ([1,2] shift of a group): broken C1–C2; formed C1–C3; ΔE = +63 ± 3 kJ/mol; barrier 65 ± 3 kJ/mol

FC[CH:1]1C[C:2]12C=C[CH+]C=[CH:3]2 → FC[C@@H:1]1C[C:2]2=C[CH+]C=C[C@H:3]12 ([1,2] shift of a group): broken C1–C2; formed C1–C3; ΔE = +64 ± 3 kJ/mol; barrier 68 ± 3 kJ/mol

C1=CC2(C=C[CH+]1)C[CH:1]2[CH2:2][F:3] → C1=CC2(C=C[CH+]1)C[C:1]2=[CH2:2].[FH:3] (loss of hydrogen fluoride): broken C1–H4, C2–F3; formed F3–H4; ΔE = +74 ± 3 kJ/mol; barrier 309 ± 3 kJ/mol

---

CS/C(=C(\CN)[S:2][F:3])[CH3:1] → CSC(C(CN)=[S:2])=[CH2:1].[FH:3] (loss of hydrogen fluoride): broken C1–H4, S2–F3; formed F3–H4; ΔE = -2 ± 3 kJ/mol; barrier 197 ± 3 kJ/mol

C/C(=C(\SF)[CH2:3]N)[S:2][CH3:1] → CC(/C(SF)=[CH:3]\N)=[S:2].[CH4:1] (loss of methane): broken C1–S2, C3–H4; formed C1–H4; ΔE = -17 ± 3 kJ/mol; barrier 270 ± 3 kJ/mol

---

CC(C)=[C:4]=C(C)[CH:3](C)[O:2][CH2:1]C → CC(C)=[CH:4]/C(C)=[CH:3]/C.C[CH:1]=[O:2] (loss of acetaldehyde): broken C1–H5, O2–C3; formed C4–H5; ΔE = -19 ± 2 kJ/mol; barrier 184 ± 2 kJ/mol

CCOC(C)C(C)=[C:1]=[C:2](C)[CH3:3] → CCO[C@@H](C)/C(C)=[C:1]1\[C@@H:2](C)[CH2:3]1 (rearrangement): broken C3–H4; formed C1–C3, C2–H4; ΔE = +34 ± 2 kJ/mol; barrier 343 ± 2 kJ/mol

---

C=C=CCC(C)[O:1][NH:2][CH3:3] → C=C=CCC(C)[OH:1].[NH:2]=[CH2:3] (fragmentation): broken O1–N2, C3–H4; formed O1–H4; ΔE = -75 ± 3 kJ/mol; barrier 246 ± 3 kJ/mol

C=[C:1]=[CH:2]CC(ONC)[CH3:3] → C=[CH:1][C@H:2]1C[C@@H](ONC)[CH2:3]1 (rearrangement): broken C3–H4; formed C1–H4, C2–C3; ΔE = -27 ± 3 kJ/mol; barrier 248 ± 9 kJ/mol

---

CC(N)=[C:2]=C=S.FC1(F)C[NH:1]O1 → C/C(N)=[CH:2]\C#[S+].FC1(F)C[N-:1]O1 (hydrogen transfer between molecules): broken N1–H3; formed H3–C2; ΔE = +111 ± 9 kJ/mol; barrier 114 ± 9 kJ/mol

CC([NH2:3])=[C:4]=C=S.FC1(F)C[NH:1][O:2]1 → CC(=[NH:3])[C:4](=C=S)[NH:1]CC(F)(F)[OH:2] (two become one): broken N1–O2, N3–H5; formed N1–C4, O2–H5; ΔE = -302 ± 4 kJ/mol; barrier 127 ± 9 kJ/mol

---

CC(O)C1=N[O:1][O:2][CH2:3][NH:4]1 → CC(O)C(N=[O:1])=[NH:4].[O:2]=[CH2:3] (retro-[4+2] cycloaddition): broken O1–O2, C3–N4; ΔE = -25 ± 9 kJ/mol; barrier 56 ± 3 kJ/mol

CC(O)C1=N[O:1][O:2][CH2:3]N1 → CC(O)/C(=N/[OH:1])N[CH:3]=[O:2] (rearrangement): broken O1–O2, C3–H4; formed O1–H4; ΔE = -271 ± 3 kJ/mol; barrier 95 ± 9 kJ/mol

CC([OH:1])[C:2]1=[N:3]OOCN1 → C[C@@H]1[O:1][C@:2]12NCOO[NH:3]2 (rearrangement): broken O1–H4; formed O1–C2, N3–H4; ΔE = +90 ± 3 kJ/mol; barrier 183 ± 3 kJ/mol

---

CC1[SiH2]C[NH:1]1.OP1C[C:3](=[O:2])C1 → CC1[SiH2]C[N:1]1[C:3]1([OH:2])CP(O)C1 (addition): broken N1–H4; formed N1–C3, H4–O2; ΔE = -74 ± 3 kJ/mol; barrier 128 ± 3 kJ/mol

C[CH:1]1NC[SiH2:2]1.O=C1CP(O)[CH2:3]1 → C[CH2:1]NC[SiH2:2][CH:3]1C(=O)CP1O (two become one): broken C1–Si2, C3–H4; formed C1–H4, Si2–C3; ΔE = -139 ± 3 kJ/mol; barrier 218 ± 3 kJ/mol

---

C=C1O[PH:1]1.COC[C:2]#[C:3]N → C=C1O[P:1]1/[C:3](N)=[CH:2]/COC (addition): broken P1–H4; formed P1–C3, H4–C2; ΔE = -223 ± 3 kJ/mol; barrier 71 ± 3 kJ/mol

COC[C:3]#C[NH2:4].O1P[C:2]1=[CH2:1] → COC[C:3](=C=[NH:4])[C:2]1([CH3:1])OP1 (addition): broken N4–H5; formed C1–H5, C2–C3; ΔE = -198 ± 3 kJ/mol; barrier 130 ± 3 kJ/mol

---

CO[C@:1]1([CH3:2])[C@H](O)CC[S:3]1 → CO[C:1](C(O)CC[SH:3])=[CH2:2] (rearrangement): broken C1–S3, C2–H4; formed S3–H4; ΔE = +80 ± 3 kJ/mol; barrier 248 ± 3 kJ/mol

C[O:1][C@:2]1(C)[C@H](O)C[CH2:4][S:3]1 → C[O:1][CH2:4]CC(O)[C:2](C)=[S:3] (rearrangement): broken O1–C2, S3–C4; formed O1–C4; ΔE = +72 ± 3 kJ/mol; barrier 321 ± 3 kJ/mol

C[O:1][C@@:2]1([CH3:3])SCC[C@H]1O → C[OH:1].OC1CCS[C:2]1=[CH2:3] (loss of methanol): broken O1–C2, C3–H4; formed O1–H4; ΔE = +83 ± 3 kJ/mol; barrier 321 ± 3 kJ/mol

CO[C@@]1(C)SC[CH2:1][C@H:2]1[OH:3] → COC1(C)SC[CH:1]=[CH:2]1.[OH2:3] (loss of water): broken C1–H4, C2–O3; formed O3–H4; ΔE = +56 ± 3 kJ/mol; barrier 325 ± 3 kJ/mol

CO[C@@]1(C)SC[CH2:1][C@H:2]1[OH:3] → COC(C)(SC[CH3:1])[CH:2]=[O:3] (rearrangement): broken C1–C2, O3–H4; formed C1–H4; ΔE = +59 ± 3 kJ/mol; barrier 383 ± 3 kJ/mol

CO[C@@:1]1(C)SCC[C@H:2]1[OH:3] → CO[CH:1](C)SCC[CH:2]=[O:3] (rearrangement): broken C1–C2, O3–H4; formed C1–H4; ΔE = +58 ± 3 kJ/mol; barrier 392 ± 3 kJ/mol